Computed reactions, easiest found (gas phase, no zero-point energy; products in contact)

reaction, reaction energy, barrier (kJ/mol)
O=CCN[O-]>>[O-]C1CNO1  -1 ± 2  29 ± 2
O=CCN[O-]>>C=C[O-].N=O  28 ± 8  60 ± 2
O=CCN[O-]>>O=[C-]CNO  55 ± 1  82 ± 1
O=CCN[O-]>>[O-]/C=C/NO  -54 ± 1  83 ± 2
O=CCN[O-]>>[O-]C1CN1O  5 ± 1  147 ± 2
O=CCN[O-]>>O=CC[N-]O  39 ± 1  158 ± 2
C#CCN[O-]>>[C-]1=CONC1  -35 ± 2  44 ± 2
C#CCN[O-]>>[CH-]=C1CNO1  42 ± 1  54 ± 1
C#CCN[O-]>>[C-]#CCNO  -32 ± 1  77 ± 2
C#CCN[O-]>>N=O.[CH-]=C=C  74 ± 9  82 ± 2
C#CCN[O-]>>C#CC[N-]O  39 ± 1  142 ± 1
[O-]NCOc1ccccc1>>C1=CC2(C=C[CH-]1)OCNO2  26 ± 3  33 ± 3
[O-]NCOc1ccccc1>>C1NO1.[O-]c1ccccc1  -46 ± 3  64 ± 3
[O-]NCOc1ccccc1>>ON[CH-]Oc1ccccc1  87 ± 3  147 ± 3
[O-]NCOc1ccccc1>>C=NO.[O-]c1ccccc1  -92 ± 3  149 ± 3
CC(=O)NCN[O-]>>C1NO1.CC(=N)[O-]  45 ± 2  150 ± 2
CC(=O)NCN[O-]>>C/C([O-])=N/C=N.O  -265 ± 2  168 ± 2
CC(=O)NCN[O-]>>CC(=O)NC[N-]O  55 ± 2  180 ± 2
CC(=O)NCN[O-]>>N=O.[CH2-]NC(C)=O  152 ± 9  187 ± 9
[O-]NCF>>C1NO1.[F-]  -35 ± 1  61 ± 1
[O-]NCF>>C=NO.[F-]  -155 ± 1  127 ± 1
[O-]NCF>>ON[CH-]F  84 ± 1  144 ± 1
[O-]NCF>>[O-][NH2+][CH-]F  148 ± 1  263 ± 1
CCN[O-]>>[CH2-]CNO  71 ± 1  75 ± 1
CCN[O-]>>CC[N-]O  48 ± 1  140 ± 1
CCN[O-]>>CC=N.[OH-]  -154 ± 1  141 ± 2
CCN[O-]>>CCO[NH-]  70 ± 1  316 ± 2